Partners for C=NCP(C)C: lowest computed barriers found (gas phase, electronic energies; relative to separate molecules; closed-shell steps only; from a machine-learned potential, ±3 kJ/mol)

- hydrogen chloride → CP(C)CNCCl (barrier 42 kJ/mol, reaction energy -73 kJ/mol)
- hydroxyborane → CN(BO)CP(C)C (barrier 72 kJ/mol, reaction energy -236 kJ/mol)
- isoprene → CC1=CCN(CP(C)C)CC1 (barrier 105 kJ/mol, reaction energy -140 kJ/mol)
- 1-methoxybutadiene → CO/C=C/CCC/N=C/P(C)C (barrier 137 kJ/mol, reaction energy -93 kJ/mol)
- aniline → CP(C)CNCC1C=CC=CC1=N (barrier 138 kJ/mol, reaction energy 29 kJ/mol)
- hydrogen cyanide → CP12(C)C=NCN1C2 (barrier 142 kJ/mol, reaction energy 67 kJ/mol)
- hydroxylamine → CP(C)CNCON (barrier 162 kJ/mol, reaction energy -61 kJ/mol)
- dimethylborane → C[BH-](C)C/[NH+]=C/P(C)C (barrier 282 kJ/mol, reaction energy 17 kJ/mol)
- N,N-dimethylvinylamine → CN(C)C1CCP(C)CNC1 (barrier 304 kJ/mol, reaction energy -113 kJ/mol)